Calculated reaction energies (gas phase, electronic energies; reactants and products apart; from a machine-learned potential, ±0.6 kcal/mol)

From C=C=CC(N)S.N#CF
  C=C(/C=C/N)/N=C(/F)S   ΔE -51 kcal/mol
  N=C(F)CC#CC(N)S   ΔE -34 kcal/mol  (addition)
  C=C=CC(S)NC(=N)F   ΔE -40 kcal/mol  (addition)
  C=C(/C=C(\N)S)/N=C/F   ΔE -51 kcal/mol  (addition)
  C#C[C@@H](/N=C/F)[C@H](N)S   ΔE -24 kcal/mol  (addition)
  C#C[C@@H](/N=C/F)[C@@H](N)S   ΔE -23 kcal/mol  (addition)
  NC(S)C#CC/N=C/F   ΔE -22 kcal/mol  (addition)
From CC/C(N)=N/C=C/N
  CCC(=N)/N=C\CN   ΔE +8 kcal/mol  ([1,5] hydrogen shift)
  CCC(=N)N1CC1N   ΔE +17 kcal/mol
  CC/C(N)=N/[C-]=C/[NH3+]   ΔE +62 kcal/mol  ([1,3] hydrogen shift)
  NC/C=N\C1(N)CC1   ΔE +28 kcal/mol
From C[C@@H](Cl)[C@](Cl)(CN)[C@@H]1OC1=S
  C[C@@H](Cl)[C@]1(Cl)C[NH2+][C@@]2([S-])O[C@@H]12   ΔE +6 kcal/mol  (ring closure (ring of 5))
  C[C@@H](Cl)[C@](Cl)(CN)C(=O)C=S   ΔE -14 kcal/mol
  C=N.C[C@@H](Cl)[C@@H](Cl)[C@@H]1OC1=S   ΔE +25 kcal/mol